Lowest calculated barriers found (gas phase, no zero-point energy; reactants and products apart; closed-shell steps only; machine-learned potential)

reaction, reaction energy, barrier (kcal/mol)
CC[C@@H]1C[C@H](O)/C1=C\O>>CCC1CC=C1C=O.O,6.6 ± 0.4,35.6 ± 0.4
CC[C@@H]1C[C@H](O)/C1=C\O>>CC[C@@H]1C[C@H](O)[C@H]1C=O,-9.0 ± 0.4,62.0 ± 0.4
CC[C@@H]1C[C@H](O)/C1=C\O>>C=CCC.OC=C=CO,35.6 ± 0.4,64.1 ± 0.4
CC[C@@H]1C[C@H](O)/C1=C\O>>CCC(C)/C(C=O)=C/O,-23.7 ± 0.4,76.3 ± 0.4
CC[C@@H]1C[C@H](O)/C1=C\O>>CCC(/C=C/O)CC=O,-9.9 ± 0.4,78.0 ± 0.4
O=CCC1C=CC(=O)O1>>O=C=CCC(=O)CC=O,22.4 ± 0.4,53.5 ± 0.4
O=CCC1C=CC(=O)O1>>O=C1C[C@@H]2OC=C[C@@H]2O1,-0.2 ± 0.4,64.0 ± 0.4
O=CCC1C=CC(=O)O1>>O=C/C=C/C=C\C(=O)O,4.4 ± 0.4,66.7 ± 0.4
O=CCC1C=CC(=O)O1>>O=C1O[C@@H]2C=CO[C@H]1C2,6.4 ± 0.4,74.2 ± 0.4
O=CCC1C=CC(=O)O1>>C=C=O.O=C1CC=CO1,26.8 ± 0.4,77.2 ± 0.4
O=CCC1C=CC(=O)O1>>O=CCC1C=C=C(O)O1,62.2 ± 0.4,82.0 ± 0.4
CC1N(C)C1(Cl)Cl>>C/N=C(\Cl)C(C)Cl,-24.2 ± 0.5,47.2 ± 0.5
CC1N(C)C1(Cl)Cl>>C=CC(Cl)(Cl)NC,-11.1 ± 0.5,60.4 ± 0.5
CC1N(C)C1(Cl)Cl>>CC1N=C1Cl.CCl,23.0 ± 0.5,88.7 ± 0.5
C=C(S)C(=O)O.CC(C=N)N=O>>C[C@@H](N=O)C(=N)C[C@@H](S)C(=O)O,-24.5 ± 0.8,82.2 ± 0.8
C#C/C(=C\OC)B(C)CC>>CC=C=C(C=O)B(C)CC,-19.3 ± 0.7,65.7 ± 0.7
C#C/C(=C\OC)B(C)CC>>C=C1COC=C1B(C)CC,-34.4 ± 0.7,82.1 ± 0.7
C#C/C(=C\OC)B(C)CC>>C=C1CCB(C)/C1=C/OC,-29.0 ± 0.7,83.7 ± 0.7
CN[C@@]12CC[C@@H](OC1=O)O2>>C/[NH+]=C(\CCC=O)C(=O)[O-],11.8 ± 0.7,23.5 ± 0.7
CN[C@@]12CC[C@@H](OC1=O)O2>>CCC1OC(=O)/C(=N\C)O1,5.0 ± 0.7,98.0 ± 0.7
CN[C@@]12CC[C@@H](OC1=O)O2>>COC1CCC(=N)C(=O)O1,6.1 ± 0.7,100.0 ± 0.7
C=C(O)OP(=[NH2+])=C[O-]>>NP1OC(=O)CC1O,-32.3 ± 0.6,22.1 ± 0.6
C=C(O)OP(=[NH2+])=C[O-]>>C=C=O.[NH2+]=P(O)=C[O-],9.7 ± 0.6,49.0 ± 0.6
C=C(O)OP(=[NH2+])=C[O-]>>CC(=O)OP(=[NH2+])=C[O-],-25.4 ± 0.6,50.4 ± 0.6
CSNCOC(C)O>>CC=O.CSNCO,12.1 ± 0.6,45.8 ± 0.6
CSNCOC(C)O>>C=NSC.CC(O)O,12.9 ± 0.6,57.4 ± 0.6
CSNCOC(C)O>>CC(=O)O.CNSC,-8.1 ± 0.6,65.8 ± 0.6
CSNCOC(C)O>>C.CC(O)O/C=[NH+]/[S-],20.2 ± 0.6,67.5 ± 2.1
CSNCOC(C)O>>C.CSNCOC=O,-0.7 ± 0.6,87.4 ± 0.6
C=C(C=O)C(N)O>>C=C(C=O)C=O.N,13.2 ± 0.5,42.3 ± 0.5
C=C(C=O)C(N)O>>C=C=CO.NC=O,28.3 ± 0.5,49.2 ± 0.5
C=C(C=O)C(N)O>>C=C(C=N)C=O.O,14.0 ± 0.5,55.1 ± 0.5
C=C(C=O)C(N)O>>C=C=CO.N=CO,39.0 ± 0.5,57.3 ± 0.5
C=C(C=O)C(N)O>>NC(O)C1=COC1,30.3 ± 0.5,58.0 ± 0.5
C=C(C=O)C(N)O>>C=CC=O.NC=O,3.6 ± 0.5,65.7 ± 0.5
C=C(C=O)C(N)O>>C[C@@]1(C=O)O[C@H]1N,11.9 ± 0.5,74.5 ± 0.5
C=C(C=O)C(N)O>>C[C@@]1(C=O)N[C@@H]1O,13.7 ± 0.5,80.7 ± 0.6
C=C(C=S)OO.O/N=C\N1CS1>>C[C@@](C=S)(OO)[C@H](N=O)N1CS1,-2.2 ± 0.9,30.1 ± 0.9
C=C(C=S)OO.O/N=C\N1CS1>>C=C(OO)[C@@H](S)[C@H](N=O)N1CS1,-4.3 ± 0.8,40.6 ± 0.8
C=C(N)C(=O)F.FC1C/C1=C/Cl>>C[C@@](N)(C(=O)F)[C@H](Cl)C1=C[C@@H]1F,-16.7 ± 0.8,36.1 ± 0.9
C=C(N)C(=O)F.FC1C/C1=C/Cl>>N/C(CC1(F)C/C1=C/Cl)=C(/O)F,-2.2 ± 0.8,61.4 ± 0.9
C#C/N=C(\C)C(Cl)CC>>C=C=NC(=C)C(Cl)CC,-6.2 ± 0.6,50.5 ± 0.6
C#C/N=C(\C)C(Cl)CC>>C#C/N=C(C)/C=C/C.Cl,13.7 ± 0.6,55.1 ± 0.6
C#C/N=C(\C)C(Cl)CC>>C#CN/C(C)=C(/Cl)CC,7.2 ± 0.6,67.4 ± 0.6